Easiest reactions found, calculated (gas phase, no zero-point energy; reactants and products apart)

product, barrier, reaction energy (kJ/mol)

Reactions of C=C(CCN)SS
C=C(C)SS.C=N	206 ± 2	91 ± 2
CC1(CCN)SS1	225 ± 9	-16 ± 2
NCCC1CS1=S	257 ± 9	46 ± 2
C=CC(=C)SS.N	297 ± 2	58 ± 2

* * *

Reactions of N=C(O)C=O.N[C@@H]1C(=O)[C@@H]1Br
N=C(C=O)OC(=O)C(N)CBr	128 ± 3	-221 ± 3
N=C(O)[C@H](O)N[C@@H]1C(=O)[C@@H]1Br	133 ± 3	-52 ± 3
N=C(O)[C@@H](O)OC1=C(N)[C@H]1Br	152 ± 3	-20 ± 3